Isomers by computed energy, eV (gas phase, no zero-point energy; best shapes found; from a machine-learned potential, ±0.02 eV)

C/C=C\[SiH2]Br  0.00
C=CC([SiH3])Br  1.60
C[C@@H]1[SiH2][C@@H]1Br  2.08
CC(=[SiH2])CBr  2.29

CCC(C)(N)CC=O  0.00
CC/C(C)=C\C(N)O  0.28
CCC(C)(N)/C=C/O  0.39
CCC(C)([NH3+])/[C-]=C/O  3.37